Lowest calculated barriers found (electronic energies, gas phase; products apart; closed-shell steps only)

From CO[C@H](C)C1[C@H](C)[C@H]1C
- CC/C(C)=C/C(C)OC: barrier 73.9 ± 2.0 kcal/mol, reaction energy -6.8 ± 0.4 kcal/mol
- C=C[C@@H](C)C[C@@H](C)OC: barrier 79.0 ± 2.0 kcal/mol, reaction energy -3.9 ± 0.4 kcal/mol

From CC1=C(P)C1C
- C/C=C(/C)C=P: barrier 45.0 ± 0.4 kcal/mol, reaction energy -30.3 ± 0.4 kcal/mol
- C/C=C(\C)C=P: barrier 45.6 ± 0.4 kcal/mol, reaction energy -30.3 ± 0.4 kcal/mol
- C.CC1=CC1=P: barrier 77.8 ± 0.4 kcal/mol, reaction energy 16.7 ± 0.4 kcal/mol  (loss of methane)
- C.C=C1C=C1P: barrier 91.6 ± 0.4 kcal/mol, reaction energy 27.8 ± 0.4 kcal/mol  (loss of methane)

From CC(C)C(O)(F)NN(C)F
- C/N=N/C(O)(F)C(C)C.F: barrier 19.9 ± 0.7 kcal/mol, reaction energy -26.7 ± 0.7 kcal/mol  (loss of hydrogen fluoride)
- C=NNC(O)(F)C(C)C.F: barrier 32.6 ± 0.7 kcal/mol, reaction energy -28.5 ± 0.7 kcal/mol  (loss of hydrogen fluoride)
- CC(C)C(=O)NN(C)F.F: barrier 33.5 ± 0.7 kcal/mol, reaction energy 5.7 ± 0.7 kcal/mol  (loss of hydrogen fluoride)

From C=C1CCC(CF)C1
- C=C1CCC(=C)C1.F: barrier 64.0 ± 0.6 kcal/mol, reaction energy 12.2 ± 0.6 kcal/mol  (loss of hydrogen fluoride)
- C=C(C)CC/C=C/F: barrier 65.8 ± 2.1 kcal/mol, reaction energy 16.0 ± 0.6 kcal/mol
- C=C1CCC(F)CC1: barrier 82.4 ± 0.6 kcal/mol, reaction energy -8.7 ± 0.6 kcal/mol
- C=C(C)C/C=C/CF: barrier 83.5 ± 2.1 kcal/mol, reaction energy 16.0 ± 0.6 kcal/mol
- C=C(C)CC(=C)CF: barrier 84.4 ± 2.1 kcal/mol, reaction energy 14.5 ± 0.6 kcal/mol
- C[C@]12CC[C@@]1(CF)C2: barrier 85.1 ± 2.1 kcal/mol, reaction energy 24.1 ± 0.6 kcal/mol

From S=C=NC1COC1
- C1=COC1.N#CS: barrier 54.0 ± 0.5 kcal/mol, reaction energy 32.5 ± 0.5 kcal/mol
- CO/C=C/N=C=S: barrier 73.2 ± 2.1 kcal/mol, reaction energy -3.7 ± 0.5 kcal/mol
- C1=COC1.N=C=S: barrier 77.3 ± 0.5 kcal/mol, reaction energy 24.1 ± 0.5 kcal/mol
- S=C1COCC=N1: barrier 80.7 ± 0.5 kcal/mol, reaction energy -2.6 ± 0.5 kcal/mol  ([1,3] shift of a group)
- S=[C-]N=C1C[OH+]C1: barrier 83.2 ± 0.5 kcal/mol, reaction energy 79.4 ± 0.5 kcal/mol  (hydrogen shift)

From CN(C)C(=C=N)NSN
- CN(C)C(=N)C=N.N=S: barrier 30.8 ± 0.6 kcal/mol, reaction energy 13.9 ± 2.1 kcal/mol
- CN(C)/C(C=N)=N\SN: barrier 37.4 ± 0.7 kcal/mol, reaction energy -19.1 ± 0.6 kcal/mol  ([1,3] hydrogen shift)
- CN(C)/C(C#N)=N\SN.[H][H]: barrier 59.9 ± 0.8 kcal/mol, reaction energy 0.1 ± 0.6 kcal/mol  (loss of hydrogen)